Partners for C/N=C/C(F)(F)F: lowest computed barriers found (gas phase, no zero-point energy; relative to separate molecules; ±3 kJ/mol)

hydroxyborane: CN(BO)CC(F)(F)F, barrier 75 kJ/mol, ΔE -251 kJ/mol
hydrogen chloride: CNC(Cl)C(F)(F)F, barrier 78 kJ/mol, ΔE -71 kJ/mol
isoprene: CC1=CCN(C)C(C(F)(F)F)C1, barrier 99 kJ/mol, ΔE -150 kJ/mol
N,N-dimethylvinylamine: C=NC(CCN(C)C)C(F)(F)F, barrier 117 kJ/mol, ΔE -100 kJ/mol
hydrogen sulfide: CNC(S)C(F)(F)F, barrier 139 kJ/mol, ΔE -73 kJ/mol
ethanol: CCOC(NC)C(F)(F)F, barrier 184 kJ/mol, ΔE -73 kJ/mol